Lowest calculated barriers found (gas phase, no zero-point energy; products apart; closed-shell steps only; from a machine-learned potential)

reactant: C=C1CC(F)(Cl)C1
product: C=C1C=C(F)C1.Cl
reaction energy: 90 ± 2 kJ/mol
barrier: 250 ± 2 kJ/mol

reactant: C=C1CC(F)(Cl)C1
product: C=C1C=C(Cl)C1.F
reaction energy: 67 ± 2 kJ/mol
barrier: 277 ± 2 kJ/mol

reactant: C=C1CC(F)(Cl)C1
product: FC[C@@]12C[C@@]1(Cl)C2
reaction energy: 120 ± 2 kJ/mol
barrier: 372 ± 2 kJ/mol

reactant: C=C1CC(F)(Cl)C1
product: C#CCC(C)(F)Cl
reaction energy: 24 ± 2 kJ/mol
barrier: 461 ± 2 kJ/mol

reactant: CCCC(=S)N1CCC=N1
product: CCCC(=S)/N=N/C1CC1
reaction energy: 168 ± 3 kJ/mol
barrier: 324 ± 9 kJ/mol

reactant: CCCC(=S)N1CCC=N1
product: CCCC(=S)N1CC[C]N1
reaction energy: 167 ± 3 kJ/mol
barrier: 336 ± 3 kJ/mol

reactant: CCCC(=S)N1CCC=N1
product: C1CN=NC1.CCC=C=S
reaction energy: 188 ± 3 kJ/mol
barrier: 372 ± 3 kJ/mol

reactant: CCCC(=S)N1CCC=N1
product: C1=NN=CC1.CCCC=S
reaction energy: 154 ± 3 kJ/mol
barrier: 376 ± 9 kJ/mol

reactant: CCCC(=S)N1CCC=N1
product: C/C=C\N=N\C(=S)CCC
reaction energy: 134 ± 3 kJ/mol
barrier: 388 ± 3 kJ/mol

reactant: COC(CCF)N[SiH](C)C
product: CO.C[SiH](C)/N=C/CCF
reaction energy: 83 ± 3 kJ/mol
barrier: 247 ± 3 kJ/mol

reactant: COC(CCF)N[SiH](C)C
product: CO.C[SiH](C)N/C=C/CF
reaction energy: 76 ± 3 kJ/mol
barrier: 263 ± 3 kJ/mol

reactant: COC(CCF)N[SiH](C)C
product: CO.C[SiH](C)N/C=C\CF
reaction energy: 78 ± 3 kJ/mol
barrier: 263 ± 3 kJ/mol

reactant: COC(CCF)N[SiH](C)C
product: C=CC(N[SiH](C)C)OC.F
reaction energy: 66 ± 3 kJ/mol
barrier: 270 ± 3 kJ/mol

reactant: COC(CCF)N[SiH](C)C
product: CCC(N[Si](C)(C)F)OC
reaction energy: -248 ± 3 kJ/mol
barrier: 317 ± 3 kJ/mol

reactant: C=C(/C=C/O)NC
product: C=[NH+][C-](C)/C=C/O
reaction energy: 109 ± 2 kJ/mol
barrier: 226 ± 2 kJ/mol

reactant: C=C(/C=C/O)NC
product: C/N=C(C)\C=C\O
reaction energy: -15 ± 2 kJ/mol
barrier: 246 ± 2 kJ/mol

reactant: C=C(/C=C/O)NC
product: C=C(CC=O)NC
reaction energy: -26 ± 2 kJ/mol
barrier: 266 ± 2 kJ/mol

reactant: C=C(/C=C/O)NC
product: C=C(/C=C/[O-])[NH2+]C
reaction energy: 144 ± 2 kJ/mol
barrier: 287 ± 2 kJ/mol

reactant: C=C(/C=C/O)NC
product: CN/C(C)=C\C=O
reaction energy: -79 ± 2 kJ/mol
barrier: 300 ± 2 kJ/mol

reactant: C=C(/C=C/O)NC
product: CN=C1CC(O)C1
reaction energy: 22 ± 2 kJ/mol
barrier: 318 ± 2 kJ/mol

reactant: C=C(/C=C/O)NC
product: C#CC(=C)NC.O
reaction energy: 133 ± 2 kJ/mol
barrier: 348 ± 2 kJ/mol